[1,2] shift of a group: 6 computed examples (gas phase, electronic energies; closed-shell steps only; from a machine-learned potential)

(barrier; kcal/mol)
C[BH2-]C=C=[N+](C)C>>BC(C)[C]N(C)C  23.7 ± 0.5
CCC/C(=N/C)[N+](=O)[O-]>>CCC/C(=N/C)ON=O  34.3 ± 0.6
CC1=CN2CSC2=C1C>>CC1=C(C)C2([S-])C[N+]2=C1  45.1 ± 0.6
CC[C@@H](C)B[C@@](C)(N)CC>>CCC(=[NH2+])[BH-](C)C(C)CC  15.8 ± 0.7
C/N=C(\COC)C(C)(C)C>>[CH2-][O+](C)/C(=N\C)C(C)(C)C  91.6 ± 0.8
CC1(C)CNSNC1>>CC1(C)CN[NH+]([S-])C1  59.5 ± 2.1